Reactions found by calculation (electronic energies, gas phase; reactants and products apart; closed-shell steps only)

CC(/C(C)=C(/C)N=[NH:2])=[CH2:1]>>CC(=[N+]=[N-:2])C(C)=C(C)[CH3:1]
broken N2–H3; formed C1–H3
Ea = 103 ± 3 kJ/mol, reaction energy -21 ± 3 kJ/mol

C/C(C(=[CH2:1])[CH3:2])=C(\C)[N:3]=[NH:4]>>CC1=C(C)[NH:3][NH:4][CH2:1]C1=[CH2:2]
broken C2–H5; formed C1–N4, N3–H5
Ea = 225 ± 3 kJ/mol, reaction energy -61 ± 3 kJ/mol


CC1=N[CH:1](C)[NH:2][O:3]C1>>C/C(C[OH:3])=N/[C:1](C)=[NH:2]
broken C1–H4, N2–O3; formed O3–H4
Ea = 258 ± 9 kJ/mol, reaction energy -137 ± 2 kJ/mol

CC1=NC(C)[NH:1][O:2][CH2:3]1>>C/C(=N/C(C)[NH2:1])[CH:3]=[O:2]
broken N1–O2, C3–H4; formed N1–H4
Ea = 260 ± 2 kJ/mol, reaction energy -106 ± 2 kJ/mol

CC1=N[CH:1](C)[NH:2]O[CH2:3]1>>CC(/N=[CH:1]/C)=[CH:3]/O[NH2:2]
broken C1–N2, C3–H4; formed N2–H4
Ea = 263 ± 2 kJ/mol, reaction energy 78 ± 2 kJ/mol

CC1=N[CH:1](C)[NH:2][O:3][CH2:4]1>>CC(/N=[CH:1]\C)=[CH2:4].[NH:2]=[O:3]
broken C1–N2, O3–C4
Ea = 268 ± 3 kJ/mol, reaction energy 188 ± 9 kJ/mol

CC1=N[CH:1](C)[NH:2][O:3]C1>>CC1=N[C:1](C)([NH2:2])[O:3]C1
broken C1–H4, N2–O3; formed C1–O3, N2–H4
Ea = 276 ± 2 kJ/mol, reaction energy -180 ± 2 kJ/mol


C[C:1]1=C(Br)[PH:2]C1.O[C:4](CCF)=[O:3]>>C[C:1]1([C:4](O)(CCF)[OH:3])C[P:2]=C1Br
broken P2–H5; formed C1–C4, H5–O3
Ea = 160 ± 4 kJ/mol, reaction energy -10 ± 4 kJ/mol